Calculated reaction energies (electronic energies, gas phase; reactants and products apart; closed-shell steps only)

C=C=C(O)C(C)(C)CC=C
1. C=C1CCCC(C)(C)C1=O; ΔE = -195 ± 2 kJ/mol
2. C=C1C(=O)C(C)(C)CC1C; ΔE = -198 ± 2 kJ/mol
3. C=C=C(O)C(=C)C.C=CC; ΔE = 88 ± 2 kJ/mol  (loss of propene)


C=C1NCN=NC1(C)CN
1. CC1=NCN=NC1(C)CN; ΔE = -46 ± 3 kJ/mol  ([1,3] hydrogen shift)
2. C.C=C1NC=NN=C1CN; ΔE = -15 ± 3 kJ/mol  (loss of methane)
3. C=C1[N-]C[NH+]=NC1(C)CN; ΔE = 167 ± 9 kJ/mol  (hydrogen shift)
4. C=C=N.C=N/N=C(\C)CN; ΔE = 123 ± 3 kJ/mol  (retro-[4+2] cycloaddition)


C[C-]1[S+]2NC12C(C)(F)ON
1. CC(=S)C(=N)C(C)(F)ON; ΔE = -56 ± 3 kJ/mol


C[C@H]1[C@H](C)C(N)=CC[C@@H]1C
1. C[C@H]1[C@H](C)C(=N)CC[C@@H]1C; ΔE = -15 ± 3 kJ/mol  ([1,3] hydrogen shift)
2. C[C-]1C([NH3+])=CC[C@H](C)[C@H]1C; ΔE = 280 ± 3 kJ/mol  ([1,3] hydrogen shift)
3. C/C=C(\C)C(C)C/C=C/N; ΔE = 94 ± 3 kJ/mol


C=C=C=C(C=O)CC(C)=S
1. C=C=C1SC2(C)CC1=CO2; ΔE = 127 ± 3 kJ/mol
2. C[C@@]12CC#C[C@@](C=O)(C1)S2; ΔE = 109 ± 3 kJ/mol


C#C/C=C\N
1. C=C=CC=N; ΔE = 4 ± 2 kJ/mol  ([1,5] hydrogen shift)
2. [C-]1=C[NH2+]C=C1; ΔE = 203 ± 2 kJ/mol  (ring closure (ring of 5))


CC/C=C/N
1. CCCC=N; ΔE = -8 ± 2 kJ/mol  ([1,3] hydrogen shift)
2. CCC1CN1; ΔE = 58 ± 1 kJ/mol


CN(CO)/C(C=O)=N/N
1. CN(CO)/C(=C/O)N=N; ΔE = 53 ± 3 kJ/mol  ([1,5] hydrogen shift)
2. C/N=C(\C=O)NN.C=O; ΔE = 86 ± 3 kJ/mol  (loss of formaldehyde)
3. CN1COC(O)/C1=N\N; ΔE = -29 ± 3 kJ/mol
4. C=O.CN/C(C=O)=N/N; ΔE = 69 ± 3 kJ/mol  (loss of formaldehyde)
5. CN(CO)C1=NNC1O; ΔE = 39 ± 3 kJ/mol
6. CN(CO)C(C[O-])=[N+]=N; ΔE = 251 ± 3 kJ/mol  ([1,4] hydrogen shift)


CCOC#C/C(C)=C/N
1. C/C(C=C=O)=C\N.C=C; ΔE = -38 ± 3 kJ/mol  (loss of ethylene)
2. CC(=C=C1OC1C)CN; ΔE = 35 ± 3 kJ/mol


CC#CC(=S)CC(C)=N
1. C=C(N)CC(=S)C#CC; ΔE = 12 ± 3 kJ/mol  ([1,3] hydrogen shift)


O[C@@H]1O[C@H]1CNBr
1. O=CC(O)CNBr; ΔE = -76 ± 2 kJ/mol
2. Br.N=C[C@@H]1O[C@H]1O; ΔE = -24 ± 2 kJ/mol  (loss of hydrogen bromide)
3. OC(O)/C=C/NBr; ΔE = -61 ± 2 kJ/mol
4. OC(O)/C=C\NBr; ΔE = -65 ± 2 kJ/mol
5. O=C(O)CCNBr; ΔE = -180 ± 2 kJ/mol
6. O[C@@H](Br)O[C@H]1CN1; ΔE = -59 ± 2 kJ/mol


C=NC(C)(N)F.FC1=CCCO1
1. C=N[C@@](C)(F)N[C@@]1(F)CCCO1; ΔE = -112 ± 4 kJ/mol  (addition)
2. C=N[C@@](C)(F)N[C@@H]1CCO[C@H]1F; ΔE = -91 ± 4 kJ/mol  (addition)
3. C=N[C@@](N)(F)C[C@@]1(F)CCCO1; ΔE = -135 ± 4 kJ/mol  (addition)